Computed barriers for different R in [R]CN=C=N with phosphaethene (addition) (gas phase, electronic energies; relative to separate molecules; lowest routes found; from a machine-learned potential, ±2 kJ/mol)

R = mercapto: C=P.N=C=NCS → N#CN(CP)CS

| R | barrier (kJ/mol) | reaction energy (kJ/mol) |
|---|---|---|
| silyl | 93 | -89 |
| H | 95 | -93 |
| methoxy | 96 | -96 |
| methyl | 97 | -90 |
| ethynyl | 98 | -92 |
| mercapto | 102 | -92 |
| chloromethyl | 104 | -85 |